Calculated reactions (gas phase, no zero-point energy; relative to separate molecules; closed-shell steps only)

reactant: C1[C@H]2[C@@H]1[C@@H]2[C:3]#[CH:2].CSCC(=O)[OH:1]
product: CSCC(=O)[O:1][C:3]([C@@H]1[C@H]2C[C@H]21)=[CH2:2]
bonds: broken O1–H4; formed O1–C3, H4–C2
barrier: 2.11 ± 0.04 eV

reactant: C1[C@H]2[C@@H]1[C@@H]2[C:4]#[CH:3].CS[CH2:1]C(O)=[O:2]
product: CS/[CH:1]=C(/O)[O:2]/[CH:3]=[CH:4]/[C@@H]1[C@H]2C[C@H]21
bonds: broken C1–H5; formed O2–C3, H5–C4
barrier: 2.16 ± 0.04 eV

* * *

reactant: N#CC1=C[CH2:1][CH2:2][CH2:3][O:4]1
product: N#CC(C=[CH2:1])=[O:4].[CH2:2]=[CH2:3]
bonds: broken C1–C2, C3–O4
barrier: 2.35 ± 0.03 eV

reactant: N#CC1=[CH:1]C[CH2:2][CH2:3][O:4]1
product: N#CC([CH2:1]C[CH:2]=[CH2:3])=[O:4]
bonds: broken C2–H5, C3–O4; formed C1–H5
barrier: 3.11 ± 0.02 eV

reactant: N#CC1=CC[CH2:1][CH2:2][O:3]1
product: N#C/C(=C/C[CH:1]=[CH2:2])[OH:3]
bonds: broken C1–H4, C2–O3; formed O3–H4
barrier: 3.34 ± 0.02 eV

reactant: N#C[C:1]1=C[CH2:2][CH2:3][CH2:4]O1
product: N#C[CH:1](C=[CH2:2])O[CH:4]=[CH2:3]
bonds: broken C2–C3, C4–H5; formed C1–H5
barrier: 3.96 ± 0.02 eV

reactant: C(C1=[CH:2]C[CH2:3]CO1)#[N:1]
product: C(=C1OC[C@@H:3]2C[C@H:2]12)=[NH:1]
bonds: broken C3–H4; formed N1–H4, C2–C3
barrier: 5.04 ± 0.02 eV

* * *

reactant: C=CC(=[O:1])[O:2][CH2:3][CH3:4]
product: C=CC([OH:1])=[O:2].[CH2:3]=[CH2:4]
bonds: broken O2–C3, C4–H5; formed O1–H5
barrier: 2.32 ± 0.01 eV

reactant: C[CH2:4][O:3][C:2](=O)C=[CH2:1]
product: C[CH:4]=[O:3].O=[C:2]=C[CH3:1]
bonds: broken C2–O3, C4–H5; formed C1–H5
barrier: 2.89 ± 0.01 eV

reactant: C=[CH:1]C(OCC)=[O:2]
product: C=[C:1]=C(OCC)[OH:2]
bonds: broken C1–H3; formed O2–H3
barrier: 3.35 ± 0.01 eV

* * *

reactant: O=[C:2](/C=[CH:1]/CCl)[O:3][CH2:4][F:5]
product: O=[C:2]=C[CH:1](CCl)[F:5].[O:3]=[CH2:4]
bonds: broken C2–O3, C4–F5; formed C1–F5
barrier: 2.61 ± 0.03 eV

reactant: O=[C:2](/C=[CH:1]/CCl)[O:3][CH2:4]F
product: F[CH:4]=[O:3].O=[C:2]=C[CH2:1]CCl
bonds: broken C2–O3, C4–H5; formed C1–H5
barrier: 2.72 ± 0.03 eV

reactant: FCOC(/[CH:1]=C/CCl)=[O:2]
product: FCOC(=[C:1]=CCCl)[OH:2]
bonds: broken C1–H3; formed O2–H3
barrier: 3.38 ± 0.03 eV

reactant: FCOC(/C=C/[CH2:2]Cl)=[O:1]
product: FCO/C(=C/C=[CH:2]/Cl)[OH:1]
bonds: broken C2–H3; formed O1–H3
barrier: 3.38 ± 0.03 eV

reactant: O=C(/C=[CH:1]/[CH2:2][Cl:3])OCF
product: O=C(C=[C:1]=[CH2:2])OCF.[ClH:3]
bonds: broken C1–H4, C2–Cl3; formed Cl3–H4
barrier: 3.46 ± 0.03 eV

* * *

reactant: Br[CH:5]1C(=[S:3])[O:4]1.S=CCC[C:2]#[CH:1]
product: S=CCC[C:2]1=[CH:1][CH:5](Br)C(=[O:4])[S:3]1
bonds: broken O4–C5; formed C1–C5, C2–S3
barrier: 0.91 ± 0.03 eV

reactant: Br[CH:4]1C(=[S:2])[O:3]1.S=CCCC#[CH:1]
product: S=CCCC#[C:1][CH:4](Br)C([SH:2])=[O:3]
bonds: broken C1–H5, O3–C4; formed C1–C4, H5–S2
barrier: 0.93 ± 0.03 eV

* * *

reactant: CC#C[CH:1]1[O:2][C:3]1=O
product: CC#C[CH:1]=[O:2].[O+]#[C-:3]
bonds: broken C1–C3, O2–C3
barrier: 1.38 ± 0.01 eV

reactant: C[C:1]#C[CH:2]1C(=[O:4])[O:3]1
product: C[C:1]1=C=[CH:2]C(=[O:3])[O:4]1
bonds: broken C2–O3; formed C1–O4
barrier: 1.87 ± 0.09 eV

reactant: O=C1[CH:2](C#C[CH3:1])[O:3]1
product: O=C([CH:2]=C=C=[CH2:1])[OH:3]
bonds: broken C1–H4, C2–O3; formed O3–H4
barrier: 2.08 ± 0.01 eV